Loss of hydrogen sulfide, calculated barrier and reaction energy (gas phase, electronic energies; products apart; closed-shell steps only; from a machine-learned potential, ±3 kJ/mol)

barrier, reaction energy in kJ/mol
CCNC(S)C(C)=O → CC/N=C/C(C)=O.S: 174, 64
CC(=C=CF)[C@@H](Cl)[C@H](N)S → CC(=C=CF)C(Cl)C=N.S: 183, 75
C[C@@H]1NN[C@]1(C)S → CC1=NNC1C.S: 183, 50
CCCCSC(C)(S)CS → CCCCS/C(C)=C/S.S: 244, 79
NCC1=NCCCC1S → NCC1=CCCC=N1.S: 246, 77
OCC1=N[C@@H](S)O[C@H]1Br → O/C=C1\N=COC1Br.S: 264, 42
C[C@H](C[C@@H](C)S)/C(N)=C\O → C/C=C/C(C)/C(N)=C\O.S: 280, 87
C[C@H]1[C@H](O)CC[C@@H]1S → CC1=CCCC1O.S: 284, 72
CC(S)CCCO → C=CCCCO.S: 286, 92
C[C@@H](ON)[C@](C)(S)[C@H](F)CN → C=C([C@H](F)CN)[C@@H](C)ON.S: 301, 82
C/N=C/[C@@H]1OCC[C@@H](S)[C@@H]1C → C/N=C/[C@@H]1OCC=C[C@@H]1C.S: 304, 86
S[C@@]12CCN[C@@H]1N2 → C1CC2=NC2N1.S: 314, 190